Calculated reaction energies (gas phase, no zero-point energy; products apart; closed-shell steps only; from a machine-learned potential)

product, reaction energy (eV)

# C[C@@H]1C[C@H]1[CH+]Br
[CH2+][C@@H]1[C@@H](C)[C@@H]1Br	+0.38 ± 0.02  ([1,3] shift of a group)
C[C+](C)/C=C\Br	-0.40 ± 0.02

---

# C=C([C@@H](C)Br)[C@](C)(N)ON
C/C(N)=C(\C)C(C)Br.N=O	+1.10 ± 0.09
C/C(N)=C(/C)C(C)Br.N=O	+1.06 ± 0.09
C=C(C(C)=N)C(C)Br.NO	+0.65 ± 0.03
C[C@@H](Br)[C@@]1(C)NO[C@@]1(C)N	+0.01 ± 0.03

---

# C=NC(=O)C(C)OC
C/N=C1/OC1(C)OC	+0.87 ± 0.02
C=N/C(O)=C\C.C=O	+0.95 ± 0.03  (loss of formaldehyde)
C=N/C(O)=C/C.C=O	+0.94 ± 0.02  (loss of formaldehyde)
C=N/C(O)=C(/C)OC	+0.63 ± 0.02  ([1,3] hydrogen shift)
C=NC(C)C(=O)OC	-0.59 ± 0.02